Addition: 15 computed examples (electronic energies, gas phase; relative to separate molecules; closed-shell steps only; machine-learned potential, ±0.8 kcal/mol)

(reaction energy; kcal/mol)
O=C=C=CCBr.SSCC1CO1 | O=C=C[C@H](CBr)[C@@H](SS)[C@H]1CO1 | -38.0
C=C=C(Cl)CF.N[C@H]1S[C@@H]1O | C=C(O[C@H]1S[C@@H]1N)[C@@H](Cl)CF | -32.4
C#CCP.CC(=O)C(=O)P | C#CCPC(C)(O)C(=O)P | -16.4
C=C(F)Cl.C=C1CPCO1 | FC(Cl)CCC1=CPCO1 | -32.4
C=NCC(C)F.CC(N)C=S | C[C@@H](C=S)NN(C)C[C@H](C)F | 5.8
CC1=CPOO1.NC(F)C(=O)Cl | CC1=CP(O[C@H](Cl)[C@@H](N)F)OO1 | -33.7
CC(S)/C=N/O.N=C1CC1(N)O | C[C@H](/C=N/O)SN[C@@H]1C[C@@]1(N)O | -24.5
C=C(F)N(C)O.CP1CCCN1 | CN(O)C(F)CN1CCCP1C | -19.3
CC1=C(C#N)N1.O=C1CN=C1P | CC1=C(C(=N)C2(P)N=CC2=O)N1 | -11.3
C=C=C(Cl)CF.N[C@H]1S[C@@H]1O | C=C[C@](Cl)(CF)O[C@H]1S[C@@H]1N | -29.0
C=C1NC1N.[BH2-]1C[SiH2]C=[O+]1 | N[C@H]1N[C@H]1C[C@@H]1OBC[SiH2]1 | -76.0
N=CC(=O)SN.OC1=C(Cl)CC1 | NSC(=O)[C@H](N)[C@]1(Cl)CCC1=O | -33.7
C/C=C(/O)CF.CC(S)SC#N | C[C@H](S)SC(=N)[C@@H](C)/C(O)=C/F | -13.1
C=C(Cl)OCC.CSN(C)CF | CCOC(C)(Cl)CN(CF)SC | -27.2
C=C1CC1Cl.Cc1ccoc1O | CC1=C(O)OC[C@H]1CC1=C[C@H]1Cl | -4.9